[1,2] hydrogen shift, calculated (electronic energies, gas phase; closed-shell steps only)

(barrier, reaction energy; kJ/mol)
ON1NN1>>ON1[N-][NH2+]1  212 ± 1  112 ± 1
C=NC1CNCOC1=O>>C=[NH+]C1=C([O-])OCNC1  269 ± 3  42 ± 3
CB(C)O/N=C\O>>CB(C)ON[C]O  304 ± 2  145 ± 2
CC[Si]1(/C=N\C)CO1>>CC[Si]1([C]NC)CO1  321 ± 2  124 ± 2
CC1=CN[Si@@H]2CC[C@@]1(F)O2>>CC1=CN[Si-]2CCC1(F)[OH+]2  341 ± 3  190 ± 3
CC1=CCOC1(C)F>>CC1=C[CH-][OH+]C1(C)F  347 ± 2  318 ± 2